[1,5] shift of a group, calculated (gas phase, electronic energies; closed-shell steps only)

(reaction energy, barrier; kcal/mol)
C=CC1=C(NC)N1O | CNC1=NC/1=C\CO | -46.3 ± 0.6 | 24.9 ± 0.7
CO/C(C=O)=C1/BN1 | COC1=COBC1=N | -35.7 ± 0.6 | 30.4 ± 0.6
C=C(F)/C(N)=N\CO | C=N/C(N)=C(/F)CO | 9.4 ± 0.6 | 51.9 ± 0.6
NC1(C2=NC(=S)COC2)CO1 | NC1=C2COCC(=N2)SOC1 | 34.6 ± 0.8 | 58.3 ± 0.8
C/C=C(O)/C(CC)=N\SC | CC/C(N=S)=C(\O)C(C)C | 8.2 ± 2.1 | 63.7 ± 0.7
CC1=NC(=O)[C@@](C)(F)[C@H]1C | C/C=C(C)\N=C1\OC1(C)F | 48.5 ± 0.7 | 71.0 ± 0.8